Calculated reaction energies (gas phase, no zero-point energy; products apart; machine-learned potential, ±0.9 kcal/mol)

**O=C(O)CCC(=O)C(=O)CC(F)F**

| product | reaction energy (kcal/mol) | kind |
|---|---|---|
| O=C(CC(F)F)C1=CCC(O)(O)O1 | 16.5 |  |
| O=C(CC(F)F)C1(O)CC=C(O)O1 | 23.7 |  |
| O=C(CC=C(O)O)C(=O)CC(F)F | 25.8 | [1,3] hydrogen shift |
| O=C(CCO)C(=O)CC(F)F.[C-]#[O+] | 28.4 | loss of carbon monoxide |